Calculated reactions, lowest barriers found (gas phase, no zero-point energy; products apart; closed-shell steps only; machine-learned potential, ±0.6 kcal/mol)

{"reactant": "CC(C)CCN(C)N", "reactions_kcal_mol": [{"product": "CCC(C)C.CN=N", "barrier": 116.5, "reaction_energy": 11.8}]}